Easiest computed reactions found for C=C/C=C/Br, by partner (electronic energies, gas phase; relative to separate molecules; closed-shell steps only; machine-learned potential, ±3 kJ/mol)

| partner | products | barrier (kJ/mol) | reaction energy (kJ/mol) |
|---|---|---|---|
| hydroxyborane | OBCC/C=C/Br | 76 | -125 |
| nitrone | CN1CCC(/C=C/Br)O1 | 57 | -119 |
| cyclopentadiene | Br[C@H]1C=CC[C@H]2C=CC[C@@H]12 | 77 | -160 |
| methylenetrimethylphosphorane | CP1(C)(C)CCC=CC1Br | 68 | -79 |
| hydrazine | NNCC/C=C/Br | 191 | -68 |
| formic acid | CC(/C=C/Br)OC=O | 151 | -56 |
| pyridine | Br/C=C/[C@H]1C[C@@H]2C=C[C@H]1N=C2 | 130 | -7 |